Easiest reactions found, calculated (gas phase, electronic energies; products apart; from a machine-learned potential, ±3 kJ/mol)

CC/C=C(\N)C(N)(S)CN=N

| product | barrier (kJ/mol) | reaction energy (kJ/mol) | kind |
|---|---|---|---|
| CCC[C@@]1(N)S[C@@]1(N)CN=N | 117 | -16 |  |
| CCCC(=N)C(N)(S)CN=N | 295 | -5 | [1,3] hydrogen shift |
| CC/C=C\N.N=NCC(=N)S | 406 | 80 |  |